Calculated reactions (electronic energies, gas phase; closed-shell steps only)

C[NH:1]C1=[C:2]=CNCC1Cl → C/[N:1]=C1\C(Cl)CNC=[CH:2]1 ([1,3] hydrogen shift): broken N1-H3; formed C2-H3; activation energy 30.3 ± 0.6 kcal/mol

CNC1=C=[CH:1][NH:2][CH2:3][CH:4]1Cl → CN/C(C#[CH:1])=[CH:4]/Cl.[NH:2]=[CH2:3] (retro-[4+2] cycloaddition): broken C1-N2, C3-C4; activation energy 50.9 ± 0.6 kcal/mol

CNC1=C=C[NH:1]C[CH:2]1Cl → CNC1=[C:2](Cl)C[NH2+:1]C=[C-]1 (hydrogen shift): broken C2-H3; formed N1-H3; activation energy 57.8 ± 0.6 kcal/mol

ClC1CNC=[C:3]=C1[NH:2][CH3:1] → ClC1CNC=[C:3]([CH3:1])C1=[NH:2] ([1,3] shift of a group): broken C1-N2; formed C1-C3; activation energy 65.8 ± 2.1 kcal/mol

CNC1=C=[CH:1][NH:2][CH2:3]C1Cl → CNC(=C=[CH2:1])C(Cl)[CH:3]=[NH:2] (rearrangement): broken C1-N2, C3-H4; formed C1-H4; activation energy 74.0 ± 0.6 kcal/mol

CNC1=[C:1]=[CH:2][NH:3]CC1Cl → CNC1=[C:1]2[CH2:2][N:3]2CC1Cl (rearrangement): broken N3-H4; formed C1-N3, C2-H4; activation energy 79.7 ± 2.1 kcal/mol

* * *

N[O:1][C@@H:2]([C@H](O)CO)[OH:3] → N[OH:1].OCC(O)[CH:2]=[O:3] (fragmentation): broken O1-C2, O3-H4; formed O1-H4; activation energy 47.9 ± 0.6 kcal/mol

NO[C@H](O)[C@H:1](O)[CH2:2][OH:3] → NOC(O)[C:1](O)=[CH2:2].[OH2:3] (loss of water): broken C1-H4, C2-O3; formed O3-H4; activation energy 76.0 ± 0.6 kcal/mol

NO[C@H](O)[C@H:1]([OH:2])[CH2:3]O → NOC(O)/[CH:1]=[CH:3]\O.[OH2:2] (loss of water): broken C1-O2, C3-H4; formed O2-H4; activation energy 79.0 ± 0.6 kcal/mol

NO[C@H:1](O)[C@@H:2](CO)[OH:3] → NO/[C:1](O)=[CH:2]/CO.[OH2:3] (loss of water): broken C1-H4, C2-O3; formed O3-H4; activation energy 79.6 ± 0.6 kcal/mol